Lowest calculated barriers found (gas phase, no zero-point energy)

Reactions of C=C=C(C)C(=C)C=C
1. C=CC1=C(C)C(=C)C1; barrier 1.42 ± 0.01 eV, reaction energy -0.46 ± 0.01 eV
2. C=C=C(C)C1=CCC1; barrier 1.89 ± 0.02 eV, reaction energy 0.25 ± 0.01 eV
3. C=C=C1CCCC1=C; barrier 3.18 ± 0.09 eV, reaction energy -0.63 ± 0.01 eV